Calculated barriers (gas phase, electronic energies; relative to separate molecules; closed-shell steps only; from a machine-learned potential)

S=C(Cl)C1=CCN1
  C=CC(=N)C(=S)Cl   barrier 1.30 ± 0.02 eV
  [SH+]=C(Cl)C1=CC[N-]1   barrier 2.29 ± 0.09 eV
  S/C(Cl)=C1/C=CN1   barrier 2.58 ± 0.02 eV

BrC1NCCO1
  Br.C1=NCCO1   barrier 0.45 ± 0.02 eV
  OCC/N=C\Br   barrier 3.14 ± 0.02 eV
  OCC/N=C/Br   barrier 3.24 ± 0.02 eV
  BrC1[NH2+]C[CH-]O1   barrier 3.73 ± 0.02 eV

CC[C@@H](N)O/C=N/C[C@@H](C)N
  CC[C@@H](N)N(C=O)C[C@@H](C)N   barrier 1.76 ± 0.03 eV

C[C@@H](F)[C@H](F)Cl
  CC(Cl)C(F)F   barrier 2.64 ± 0.02 eV
  C=CC(F)Cl.F   barrier 2.80 ± 0.02 eV
  C/C(F)=C/F.Cl   barrier 2.93 ± 0.02 eV
  C/C=C(/F)Cl.F   barrier 3.07 ± 0.02 eV
  C/C(F)=C\Cl.F   barrier 3.16 ± 0.02 eV
  CC(F)(F)CCl   barrier 4.10 ± 0.02 eV

C=C1C(=O)C1O.C=NC(C)Br
  C/C(Br)=N/C[C@@]1(C)C(=O)[C@@H]1O   barrier 0.91 ± 0.03 eV
  CC(Br)NCCC1=C(O)C1=O   barrier 1.15 ± 0.03 eV

CC(CCN)P(C)N
  C=CC(C)P(C)N.N   barrier 3.07 ± 0.03 eV
  C.CC(CCN)P=N   barrier 3.64 ± 0.02 eV
  C=PN.CCCCN   barrier 3.91 ± 0.02 eV
  CCCCN.CP=N   barrier 3.92 ± 0.02 eV

CC1=CCCC(=O)C1=S
  CC1=CCC=C(O)C1=S   barrier 2.87 ± 0.03 eV
  C=CC1(C)OC(=C)C1=S   barrier 3.24 ± 0.09 eV
  C=C/C=C(/C)C(=S)C=O   barrier 3.41 ± 0.03 eV
  CC1=C2S[C@@]23CC[C@@H]1O3   barrier 3.76 ± 0.03 eV

C[C@@]1(S)COCO[C@H]1C(=O)F
  CC(=S)COCO/C=C(/O)F   barrier 2.11 ± 0.03 eV
  C[C@@]12COCO[C@H]1[C@@](O)(F)S2   barrier 2.48 ± 0.03 eV
  C=C(S)COCO/C=C(\O)F   barrier 3.02 ± 0.03 eV
  CC1(S)COCOC1=C=O.F   barrier 3.25 ± 0.03 eV
  CC(=S)COCOCC(=O)F   barrier 3.41 ± 0.03 eV
  CC(=S)C1COCO1.O=CF   barrier 3.50 ± 0.03 eV

CNC1CCC=C(C)O1
  C/N=C/CCCC(C)=O   barrier 1.54 ± 0.03 eV
  C/N=C/CC/C=C(/C)O   barrier 1.96 ± 0.03 eV
  CN/C=C/CCC(C)=O   barrier 2.70 ± 0.03 eV
  C=C=CCCC(O)NC   barrier 3.78 ± 0.03 eV
  CO/C(C)=C\CCC=N   barrier 4.17 ± 0.03 eV
  CC/C=C(/C)O/C=N\C   barrier 4.43 ± 0.03 eV
  CC/C=C(/C)O/C=N/C   barrier 4.55 ± 0.03 eV
  C[C@@H]1O[C@@H]2CC[C@H]1CN2   barrier 5.08 ± 0.09 eV

C[C@@]1(F)NCO[C@@H]1SN
  CC1=NCOC1SN.F   barrier 1.66 ± 0.03 eV
  CC(F)(C=O)NC[NH2+][S-]   barrier 1.88 ± 0.03 eV
  CC(F)(C=O)NCSN   barrier 2.18 ± 0.03 eV
  C/C(F)=N\COC=S.N   barrier 2.85 ± 0.03 eV
  C=N[C@@](C)(F)[C@H](O)SN   barrier 3.00 ± 0.03 eV
  C=C(F)C(OCN)SN   barrier 3.33 ± 0.03 eV
  C[C@@H]1NCO[C@@]1(F)SN   barrier 3.35 ± 0.03 eV

C#C/N=C1\NC(C)S1
  C#C/N=C([S-])\[NH+]=C\C   barrier 1.35 ± 0.02 eV

C#CCNC.N=CC1=C(N)C1
  C#CCN(C)C(N)C1=C(N)C1   barrier 1.73 ± 0.03 eV
  CNCC#CN/C=C1\CC1N   barrier 3.45 ± 0.03 eV